Isomers, calculated energies in kcal/mol (gas phase, electronic energies; best shapes found)

S/C=C1\CCCO1 < C=C(C=S)OCC < CCOC1=CSC1 < C/C=[O+]/C(C)=C/[S-]
0.0, 15.2 ± 0.5, 18.2 ± 0.5, 41.8 ± 2.1

---

CC(CC#N)CC(=O)O < CC(C)C(C#N)C(=O)O < C[C@@H]1CC(O)(O)[C@H]1C#N
0.0, 4.2 ± 0.6, 26.6 ± 0.6

---

COC(=N)/C(=C1\OP1)[SiH](N)F < COC(=N)/C(=[SiH]\N)C(=O)PF < CO/C(PF)=C1/[SiH2]NNC1=O < COC1=C(C(=O)PF)[SiH2]NN1 < COC1=C(/C(O)=P\F)[SiH2]NN1 < COC1=[NH+]N[SiH2]C1/C([O-])=P\F < COC1=[NH+][N-][SiH2]C1C(=O)PF < C[OH+]C1=NN[SiH2]/C1=C(\[O-])PF
0.0, 31.6 ± 0.8, 44.9 ± 0.8, 47.4 ± 0.8, 53.3 ± 0.8, 69.3 ± 0.8, 73.5 ± 0.8, 98.1 ± 0.8

---

C[C@@H](N)C[C@](S)(Cl)N=C=N < C[C@@H]([NH3+])C[C@](S)(Cl)N=C=[N-] < CC(N)C/C(=N/[C-]=N)[SH+]Cl
0.0, 13.9 ± 0.7, 27.6 ± 0.7

---

CC(=N)OCC(C)(C)O < CNC1OCC(C)(C)O1 < CC1NOC(C)(C)CO1 < C/C=N/OC(C)(C)CO
0.0, 8.8 ± 0.6, 37.7 ± 0.6, 38.9 ± 0.6

---

CCC1=COC(C)CC1 < CCC/C=C(\C=O)CC < C=CC(C=O)(CC)CC < C=C/C(=C\OCC)CC < C=CC1(COCC)CC1
0.0, 5.8 ± 0.4, 10.3 ± 0.4, 22.4 ± 0.4, 35.0 ± 0.4